Isomers by computed energy, kcal/mol (electronic energies, gas phase; best shapes found; ±0.7 kcal/mol)

CC1=NCC(C)(C)C1(N)N  0
C=C1NCC(C)(C)C1(N)N  5
C=C(NCC(C)C)C(=N)N  8
C=CNCC(C)(C)C(=N)N  12
CC1(C)CN[C@]2(C)N[C@]12N  16

C=C1C(Cl)=C(C)[C@]2(F)O[C@H]12  0
C/C(C(=O)F)=C(\Cl)C1=CC1  15
CC1=C(F)OC2CC2=C1Cl  25
CC1=C(Cl)C2=C(C2)OC1F  38
CC1C(F)=[O+][C-]2CC2=C1Cl  76